Computed reactions, easiest found (electronic energies, gas phase; products apart; from a machine-learned potential, ±0.6 kcal/mol)

Reactions of CS(=O)C(C=O)/C=C/S

| product | barrier (kcal/mol) | reaction energy (kcal/mol) |
|---|---|---|
| CSOC(S)/C=C/C=O | 18 | 0 |
| C=S=O.O=C/C=C/CS | 38 | 13 |
| CS(=O)C1C(O)C1C=S | 46 | 14 |
| [CH2-][S+](O)C(C=O)/C=C/S | 52 | 29 |
| [CH2-][S+]1OC(O)C1/C=C/S | 54 | 25 |
| CS(=O)C1(C=O)CC1S | 59 | 3 |
| CS(=O)C(C=O)CC=S | 60 | 1 |